Computed reactions, easiest found (gas phase, no zero-point energy; products apart; from a machine-learned potential, ±2 kcal/mol)

reaction, barrier, reaction energy (kcal/mol)
CC(C)(CN)N=S>>C=N.CC(C)=NS,22,+3
CC(C)(CN)N=S>>CC1(C)C(N)N1S,41,-1
CC(C)(CN)N=S>>C/C(CN)=[N+](/C)[S-],51,-7